Calculated start, saddle point and product (electronic energies, gas phase; ±0.5 kcal/mol)

C=[OH+].FCCCl → C1C[Cl+]1.OCF

Start (Å)
C -1.4 -1.6 -0.4
Cl -1.2 -3.4 -0.3
C -0.2 -1.0 0.3
F -0.4 0.4 0.3
H -2.3 -1.3 -0.0
H -1.3 -1.3 -1.5
H -0.3 -1.2 1.4
H 0.7 -1.3 -0.1
C 0.9 2.1 -0.2
O 2.0 1.9 0.4
H 0.8 1.8 -1.2
H 0.1 2.6 0.3
H 2.1 2.2 1.3

Saddle point (Å), 8 kcal/mol above the start
C -1.3 -1.4 -0.6
Cl -0.7 -3.1 -0.3
C -0.2 -1.0 0.3
F -0.5 0.9 0.3
H -2.3 -1.3 -0.1
H -1.3 -1.2 -1.6
H -0.3 -1.1 1.3
H 0.8 -1.0 -0.2
C 0.7 1.8 -0.0
O 1.8 1.3 0.5
H 0.7 1.8 -1.1
H 0.3 2.7 0.4
H 1.9 1.6 1.4

Product (Å), 2 kcal/mol from the start
C -0.8 -1.4 -0.2
Cl -0.1 -3.1 -0.0
C 0.5 -1.4 0.3
F -1.2 1.2 -0.3
H -1.7 -1.3 0.4
H -1.0 -1.2 -1.3
H 0.6 -1.3 1.4
H 1.4 -1.2 -0.3
C -0.0 1.9 -0.3
O 0.9 1.3 0.6
H 0.4 1.9 -1.3
H -0.3 2.9 0.0
H 0.8 1.7 1.4

Bond lengths, start to saddle to product (Å; atoms in order): C3-F4 1.44, 1.89, 3.14; Cl2-C3 2.62, 2.25, 1.88; F4-C9 2.14, 1.49, 1.39